Calculated relative energies of isomers, kJ/mol (gas phase, electronic energies; best shapes found; from a machine-learned potential, ±2 kJ/mol)

isomer,energy
C[C@@H]1OCO[C@H](C)[C@@H]1O,0
C[C@@H]1OCO[C@H]1[C@@H](C)O,17
C/C(O)=C\C(C)OCO,47
C/C(=C\C(C)O)OCO,64
C/C=C(/OCO)C(C)O,67
C=C[C@@H](OCO)[C@@H](C)O,75

isomer,energy
C[C@@H]1C[C@H](C(F)F)C(=O)O1,0
C=CCC(C(=O)O)C(F)F,54
OC1(O)CC=CC1C(F)F,74
CC1CC(C(F)F)=C(O)O1,94
C=CCC(=C(O)O)C(F)F,138
C=CCO/C(O)=C\C(F)F,203